[3+2] cycloaddition: 6 computed examples (gas phase, electronic energies; relative to separate molecules; machine-learned potential, ±0.8 kcal/mol)

(barrier, reaction energy; kcal/mol)
- C=[O+][O-].ClCc1ccco1 → ClCC1=C[C@H]2COO[C@H]2O1: 2.5, -56.4
- C=[O+][O-].ClCc1ccncc1 → ClC[C@]12C=CN=C[C@H]1COO2: 4.8, -35.3
- C=[O+][O-].Cc1ccc(CCl)cc1 → CC1=C[C@H]2OOC[C@@]2(CCl)C=C1: 6.2, -33.7
- ClCc1ccccc1.O=[O+][O-] → ClC[C@]12C=CC=C[C@H]1OOO2: 11.2, -24.4
- C=[N+](C)[O-].ClCc1ccc(Cl)cc1 → CN1C[C@H]2C(Cl)=CC=C(CCl)[C@H]2O1: 22.4, -1.7
- C#[N+][O-].ClCc1ccncc1 → ClC[C@]12C=CN=C[C@H]1ON=C2: 23.9, -11.2